Loss of hydrogen chloride: 6 computed examples (gas phase, electronic energies; products apart; closed-shell steps only; ±0.6 kcal/mol)

barrier, reaction energy in kcal/mol
CSC1(Cl)CCC1 | CSC1=CCC1.Cl | 38.7 | +20.1
C=CC/C=C/OC(Cl)C=C | C=C=CO/C=C/CC=C.Cl | 53.2 | +32.1
C[C@@H]1C=C(Cl)[C@]1(C)Cl | C=C1C(Cl)=CC1C.Cl | 54.0 | +20.7
CO[C@@H](P)[C@H](C)Cl | C=CC(P)OC.Cl | 55.8 | +20.1
CCN(C)/C=C(\C)Cl | C=C=CN(C)CC.Cl | 68.3 | +31.3
C[C@@H](Br)CN1C[C@@H]1Cl | CC(Br)CN1C=C1.Cl | 69.6 | +57.5